Isomers, calculated energies in kJ/mol (electronic energies, gas phase; best shapes found; ±3 kJ/mol)

CS(=O)c1ncccn1 < CSC1=N[C@H]2O[C@H]2C=N1 < O=S1CC12N=CCC=N2 < [CH2-][S+](O)c1ncccn1
0, 63, 103, 114

C/C=C/C(=O)C(=O)Br < CC=C=C(O)C(=O)Br < CC1C=C(C(=O)Br)O1 < C=C[C@H]1C(=O)[C@]1(O)Br
0, 80, 94, 190

Cc1ccnc(C(F)F)n1 < C=C1C=CN=C(C(F)F)N1 < CC1=N/C(=C\F)N=CC1F < CC1=N/C(=C/F)N=CC1F < FC(F)C1=N[C@H]2C[C@H]2C=N1
0, 70, 145, 146, 149

C/C(N)=C(C=O)/N=C/O < CC1(N)OCN=C1C=O < CC(=N)/C(C=O)=N\CO < C=N/C(C=O)=C(/C)NO
0, 31, 90, 221